Reactions found by calculation (gas phase, electronic energies; reactants and products apart; closed-shell steps only)

C/[C:1](O[CH:2]=[O:3])=C(\CO)[OH:4]>>C[C@@:1]1(C(CO)=[O:4])O[C@@H:2]1[OH:3]
broken O4–H5; formed C1–C2, O3–H5
barrier 123 ± 2 kJ/mol, ΔE = 45 ± 2 kJ/mol

C/C(=C(\CO)[OH:3])[O:1][CH:2]=O>>C/C(=C(\CO)[O:3][CH:2]=O)[OH:1]
broken O1–C2, O3–H4; formed O1–H4, C2–O3
barrier 240 ± 2 kJ/mol, ΔE = -1 ± 2 kJ/mol

OC/C(O)=[C:2](\[CH3:1])[O:3]C=[O:4]>>C(=[O:3])[OH:4].OCC(O)=[C:2]=[CH2:1]
broken C1–H5, C2–O3; formed O4–H5
barrier 243 ± 2 kJ/mol, ΔE = 127 ± 2 kJ/mol

C/[C:1](OC=O)=C(/O)[CH2:2][OH:3]>>C[C:1](OC=O)(C(O)=[CH2:2])[OH:3]
broken C2–O3; formed C1–O3
barrier 295 ± 2 kJ/mol, ΔE = -40 ± 2 kJ/mol

OC/[C:4](O)=C(/O[CH:2]=[O:3])[CH3:1]>>OC[C:4]1(O)C(=[CH2:1])O[CH2:2][O:3]1
broken C1–H5; formed C2–H5, O3–C4
barrier 353 ± 2 kJ/mol, ΔE = 28 ± 2 kJ/mol

---

CS[C@@H:1]1/C(=C\[NH2:2])[C@:3]1(C)N>>CS[CH2:1]/C(C=[NH:2])=[C:3](\C)N
broken C1–C3, N2–H4; formed C1–H4
barrier 119 ± 9 kJ/mol, ΔE = -126 ± 3 kJ/mol

---

CC(C)(O)[C@@H]1C[C@:1](C)([SH:2])[O:3]1>>CC(C)(O)C(C[C:1](C)=[S:2])[OH:3]
broken C1–O3, S2–H4; formed O3–H4
barrier 167 ± 3 kJ/mol, ΔE = -28 ± 3 kJ/mol

CC(C)(O)[C@H]1O[C@@:1](C)([SH:2])[CH2:3]1>>CC(C)(O)C(O[C:1](C)=[S:2])[CH3:3]
broken C1–C3, S2–H4; formed C3–H4
barrier 289 ± 3 kJ/mol, ΔE = -49 ± 3 kJ/mol

CC(C)(O)[C@@H]1C[C@:2]([CH3:1])([SH:3])O1>>CC(C)(O)C1C[C:2](=[S:3])O1.[CH4:1]
broken C1–C2, S3–H4; formed C1–H4
barrier 371 ± 9 kJ/mol, ΔE = 39 ± 3 kJ/mol

---

C/C(=C\N)[C@@H:1]([OH:2])[C@H:3](C)N>>CC(=C\N)/[CH:1]=[C:3](/C)N.[OH2:2]
broken C1–O2, C3–H4; formed O2–H4
barrier 270 ± 3 kJ/mol, ΔE = 22 ± 3 kJ/mol

C[C@H](N)[C@H](O)/[C:1](C)=C/[NH2:2]>>C[C@H](N)[C@H](O)[C@H:1](C)C=[NH:2]
broken N2–H3; formed C1–H3
barrier 279 ± 3 kJ/mol, ΔE = -5 ± 3 kJ/mol

C/C(=C\N)[C@@H:1](O)[C@H](C)[NH2:2]>>C/C(=C\N)[C-:1](O)C(C)[NH3+:2]
broken C1–H3; formed N2–H3
barrier 302 ± 3 kJ/mol, ΔE = 275 ± 3 kJ/mol

C/C(=C\N)[C@@H:1]([OH:2])[C@H:3](C)N>>C/C(=C\N)[CH:1]=[O:2].C[CH2:3]N
broken C1–C3, O2–H4; formed C3–H4
barrier 377 ± 3 kJ/mol, ΔE = 28 ± 3 kJ/mol

---

P[NH:3][C:2]1([F:1])CCCC1>>P[N:3]=[C:2]1CCCC1.[FH:1]
broken F1–C2, N3–H4; formed F1–H4
barrier 172 ± 2 kJ/mol, ΔE = 70 ± 2 kJ/mol

F[C:1]1([NH:2]P)CCC[CH2:3]1>>F[C:1]1=[CH:3]CCC1.P[NH2:2]
broken C1–N2, C3–H4; formed N2–H4
barrier 346 ± 2 kJ/mol, ΔE = 110 ± 2 kJ/mol

FC1([NH:1][PH2:2])CCCC1>>FC1([N:1]=[PH:2])CCCC1.[H:3][H:4]
broken N1–H3, P2–H4; formed H3–H4
barrier 380 ± 2 kJ/mol, ΔE = 159 ± 2 kJ/mol

F[C:1]1([NH:2]P)CCC[CH2:3]1>>F/[C:1](CCC[CH3:3])=[N:2]\P
broken C1–C3, N2–H4; formed C3–H4
barrier 414 ± 2 kJ/mol, ΔE = 38 ± 2 kJ/mol

---

C=C[CH2:1][C:2](=O)[O:3]C(CC)=[O:4]>>C=C[CH:1]=[C:2]=O.CCC(=[O:3])[OH:4]
broken C1–H5, C2–O3; formed O4–H5
barrier 151 ± 2 kJ/mol, ΔE = 90 ± 2 kJ/mol

C=CCC(=[O:1])[O:2][C:3](=O)[CH2:4]C>>C=CCC([OH:1])=[O:2].C[CH:4]=[C:3]=O
broken O2–C3, C4–H5; formed O1–H5
barrier 170 ± 2 kJ/mol, ΔE = 112 ± 2 kJ/mol

CC[C:3](OC(=O)[CH2:2]C=[CH2:1])=[O:4]>>CC[CH:3]1OC(=O)[CH:2]=C[CH2:1][O:4]1
broken C2–H5; formed C1–O4, C3–H5
barrier 255 ± 2 kJ/mol, ΔE = 40 ± 2 kJ/mol

---

BrC1=C([NH2:2])C1=[NH:1].F[C@@H]1C[C@H:4]([NH2:3])[O:5]1>>BrC1=C([NH2:1])C1=[NH:2].FC(C[CH:4]=[NH:3])[OH:5]
broken N2–H6, N3–H7, C4–O5; formed N1–H7, H6–O5
barrier -21 ± 4 kJ/mol, ΔE = -25 ± 4 kJ/mol

F[C@@H]1C[C@H]([NH2:3])O1.NC1=C(Br)[C:2]1=[NH:1]>>NC1=C(Br)[C@@:2]1([NH2:1])[NH:3][C@H]1C[C@@H](F)O1
broken N3–H4; formed N1–H4, C2–N3
barrier 174 ± 4 kJ/mol, ΔE = -38 ± 4 kJ/mol

---

CC(=[CH2:1])[CH2:2]CF.O[C@@H]1O[C@@H]1[C:4]#[CH:3]>>C/C([CH2:1][C:4]([C@H]1O[C@H]1O)=[CH2:3])=[CH:2]\CF
broken C2–H5; formed C1–C4, H5–C3
barrier 129 ± 4 kJ/mol, ΔE = -166 ± 4 kJ/mol

CC(=[CH2:1])[CH2:2]CF.O[C@@H]1O[C@@H]1[C:4]#[CH:3]>>C/C([CH2:1]/[CH:3]=[CH:4]/[C@H]1O[C@H]1O)=[CH:2]/CF
broken C2–H5; formed C1–C3, H5–C4
barrier 133 ± 4 kJ/mol, ΔE = -165 ± 4 kJ/mol

C[C:2](CCF)=[CH2:1].O[C@H]1[C@@H:4](C#[CH:3])[O:5]1>>C[C@:2]1(CCF)[CH2:1][CH:3]=C=[CH:4][C@H](O)[O:5]1
broken C4–O5; formed C1–C3, C2–O5
barrier 154 ± 9 kJ/mol, ΔE = -131 ± 4 kJ/mol

C[C:2](CCF)=[CH2:1].O[C@@H]1O[C@@H:4]1C#[CH:3]>>C[C:2](CCF)([CH3:1])[CH:3]=C=[C:4]1OC1O
broken C4–H5; formed C1–H5, C2–C3
barrier 155 ± 4 kJ/mol, ΔE = -71 ± 4 kJ/mol

C#C[C@H]1O[C@H]1[OH:3].C[C:2](CCF)=[CH2:1]>>C#C[C@H]1O[C@H]1[O:3][C:2](C)(CCF)[CH3:1]
broken O3–H4; formed C1–H4, C2–O3
barrier 180 ± 4 kJ/mol, ΔE = -63 ± 4 kJ/mol